Calculated relative energies of isomers, kcal/mol (electronic energies, gas phase; best shapes found; from a machine-learned potential, ±0.5 kcal/mol)

isomer,energy
C#CC[CH+]/C=C\C,0
C#CC[CH+]C1CC1,7
C#CC[C@@H]1C[C@H]1[CH2+],7

isomer,energy
N/C=C1/N=C(N)[C@@H](O)C[C@H]1S,0
N=C[C@@H]1N=C(N)[C@@H](O)C[C@H]1S,1
NCC1=NC(N)=C(O)CC1S,5